Calculated reaction energies (gas phase, electronic energies; products apart; closed-shell steps only; from a machine-learned potential, ±0.6 kcal/mol)

reactant: NC1=NCCO1
product: N=C1NCCO1
reaction energy: 2 kcal/mol

reactant: NC1=NCCO1
product: NC(=O)N1CC1
reaction energy: 10 kcal/mol

reactant: NC1=NCCO1
product: C/C=N\C(N)=O
reaction energy: -7 kcal/mol

reactant: NC1=NCCO1
product: N=C=NCCO
reaction energy: 20 kcal/mol

reactant: CP(C)C1=NCCO1
product: CP(C)C(=O)N1CC1
reaction energy: 17 kcal/mol

reactant: CP(C)C1=NCCO1
product: C/C=N\C(=O)P(C)C
reaction energy: 1 kcal/mol

reactant: CP(C)C1=NCCO1
product: [C-]#[N+]CCOP(C)C
reaction energy: 13 kcal/mol

reactant: C=CC1=NCCO1
product: C1=C2OCCN2C1
reaction energy: 39 kcal/mol

reactant: C=CC1=NCCO1
product: C=CC(=O)/N=C\C
reaction energy: 2 kcal/mol

reactant: C=CC1=NCCO1
product: C=C=C1NCCO1
reaction energy: 34 kcal/mol

reactant: C=CC1=NCCO1
product: CC=C=NCC=O
reaction energy: 24 kcal/mol

reactant: C=CC1=NCCO1
product: C/C=C1\N=CCO1
reaction energy: 4 kcal/mol

reactant: OCCC1=NCCO1
product: C=C1NCCO1.C=O
reaction energy: 37 kcal/mol

reactant: OCCC1=NCCO1
product: C1COC2(CCO2)N1
reaction energy: 18 kcal/mol

reactant: OCCC1=NCCO1
product: C=CC1=NCCO1.O
reaction energy: 14 kcal/mol

reactant: OCCC1=NCCO1
product: OCC/N=C1/CCO1
reaction energy: 24 kcal/mol

reactant: OCCC1=NCCO1
product: C/C=N\C(=O)CCO
reaction energy: 2 kcal/mol

reactant: OCCC1=NCCO1
product: OC/C=C1\NCCO1
reaction energy: 17 kcal/mol

reactant: OCCC1=NCCO1
product: OC[CH-][N+]#CCCO
reaction energy: 53 kcal/mol

reactant: OCCC1=NCCO1
product: C=O.CC1=NCCO1
reaction energy: 21 kcal/mol

reactant: C1COC(C2CO2)=N1
product: O=CCC1=NCCO1
reaction energy: -23 kcal/mol

reactant: C1COC(C2CO2)=N1
product: CC(=O)C1=NCCO1
reaction energy: -26 kcal/mol

reactant: C1COC(C2CO2)=N1
product: C/C=N\C(=O)C1CO1
reaction energy: 0 kcal/mol

reactant: C1COC(C2CO2)=N1
product: OC/C=C1\N=CCO1
reaction energy: -9 kcal/mol

reactant: CS(=O)C1=NCCO1
product: [CH2-][S+](O)C1=NCCO1
reaction energy: 27 kcal/mol

reactant: CS(=O)C1=NCCO1
product: C/C=N\C(=O)S(C)=O
reaction energy: -6 kcal/mol

reactant: Cc1ccc(C2=NCCO2)cc1
product: C/C=N\C(=O)c1ccc(C)cc1
reaction energy: 1 kcal/mol

reactant: C1COC(C2CC2)=N1
product: C/C=C/C1=NCCO1
reaction energy: -9 kcal/mol

reactant: C1COC(C2CC2)=N1
product: C/C=N\C(=O)C1CC1
reaction energy: 0 kcal/mol

reactant: C1COC(C2CC2)=N1
product: OCCN=C=C1CC1
reaction energy: 42 kcal/mol